Computed barriers and reaction energies (gas phase, no zero-point energy; products apart; closed-shell steps only; ±3 kJ/mol)

O=CC(=O)CC(F)[O:3][N:2]=[CH2:1]>>O=CC(=O)CC(F)[OH:3].[CH:1]#[N:2]
broken C1-H4, N2-O3; formed O3-H4
Ea = 230 kJ/mol, energy change -111 kJ/mol

C=NOC(F)C[C:1](=[O:2])[CH:3]=O>>C=NOC(F)C[C:1][OH:2].[O+]#[C-:3]
broken C1-C3, C3-H4; formed O2-H4
Ea = 265 kJ/mol, energy change 229 kJ/mol

O=CC(=O)[CH2:4][CH:3](F)[O:2]N=[CH2:1]>>N([CH3:1])=[O:2].O=CC(=O)/[CH:4]=[CH:3]/F
broken O2-C3, C4-H5; formed C1-H5
Ea = 273 kJ/mol, energy change 150 kJ/mol

C=NOC(F)[CH2:1]C(C=O)=[O:2]>>C=NOC(F)/[CH:1]=C(/C=O)[OH:2]
broken C1-H3; formed O2-H3
Ea = 308 kJ/mol, energy change 19 kJ/mol

O=CC(=O)CC(F)O[N:2]=[CH2:1]>>O=CC(=O)CC(F)O[NH:2][CH:1]
broken C1-H3; formed N2-H3
Ea = 330 kJ/mol, energy change 171 kJ/mol

OCC1=C[CH:1](O)/[C:2]1=C/OCS>>OCC(/C=[CH:1]/O)=[C:2]=COCS
broken C1-C2
Ea = 145 kJ/mol, energy change 26 kJ/mol

OCC1=[CH:1][CH:2]([OH:3])/C1=C/OCS>>OCC(/C(=C\OCS)[CH:2]=[O:3])=[CH2:1]
broken C1-C2, O3-H4; formed C1-H4
Ea = 318 kJ/mol, energy change -79 kJ/mol

OCC1=C[CH:1](O)/C1=[CH:2]/OCS>>OCC1=C[C:1](O)=C1[CH2:2]OCS
broken C1-H3; formed C2-H3
Ea = 356 kJ/mol, energy change 125 kJ/mol

[SiH3][CH2:4][CH2:3][N:2]=C=[CH2:1]>>C([CH3:1])#[N:2].[SiH3][CH:4]=[CH2:3]
broken N2-C3, C4-H5; formed C1-H5
Ea = 154 kJ/mol, energy change -33 kJ/mol

C(=[CH2:1])=[N:2][CH2:3][CH2:4][SiH3:5]>>C([CH2:1][SiH3:5])#[N:2].[CH2:3]=[CH2:4]
broken N2-C3, C4-Si5; formed C1-Si5
Ea = 188 kJ/mol, energy change -27 kJ/mol

C=[C:1]=[N:2]CC[SiH3:3]>>C=[CH:1][N:2]1CC[SiH2:3]1
broken Si3-H4; formed C1-H4, N2-Si3
Ea = 213 kJ/mol, energy change -108 kJ/mol

C=[C:1]=N[CH2:2][CH2:3][SiH3:4]>>C=[CH:1]N=[CH2:2].[CH2:3]=[SiH2:4]
broken C2-C3, Si4-H5; formed C1-H5
Ea = 241 kJ/mol, energy change 157 kJ/mol